Calculated reaction energies (gas phase, no zero-point energy; products apart; ±0.6 kcal/mol)

reactant: CN[CH2:1][C@:2]1(NC)[C@H](C)C[NH:3]1
product: CN/[CH:1]=[C:2](\NC)C(C)C[NH2:3]
bonds: broken C1–H4, C2–N3; formed N3–H4
reaction energy: -7.4 kcal/mol

reactant: CNC[C@@:1]1(NC)[NH:2][CH2:3][C@H:4]1C
product: CNC[C:1](NC)=[NH:2].C[CH:4]=[CH2:3]
bonds: broken C1–C4, N2–C3
reaction energy: +0.2 kcal/mol

reactant: O=C(Cl)[C:1]12C[N:2]1[CH2:3][C:4]2=O
product: O=C(Cl)[C:1](C[N:2]=[CH2:3])=[C:4]=O
bonds: broken C1–N2, C3–C4
reaction energy: -19.1 kcal/mol

reactant: O=C(Cl)C12C(=[O:4])[CH2:3][N:2]1[CH2:1]2
product: O=C(Cl)C1(C(=[CH2:3])[OH:4])[CH:1]=[N:2]1
bonds: broken C1–H5, N2–C3; formed O4–H5
reaction energy: +6.8 kcal/mol

reactant: O=C(Cl)C12CN1[CH2:1]C2=[O:2]
product: O=C(Cl)C12CN1[CH:1]=C2[OH:2]
bonds: broken C1–H3; formed O2–H3
reaction energy: +20.4 kcal/mol